Calculated reactions, lowest barriers found (gas phase, electronic energies; reactants and products apart; ±0.6 kcal/mol)

reaction, reaction energy, barrier (kcal/mol)
CC(=C=C(N)N)C(=O)F >> C/C(=C\C(=N)N)C(=O)F  -21.1  40.9
CC(=C=C(N)N)C(=O)F >> CC1=C(C(=N)N)C1(O)F  23.8  47.5
CC(=C=C(N)N)C(=O)F >> CC(=C=C([NH-])[NH3+])C(=O)F  33.6  52.1
CC(=C=C(N)N)C(=O)F >> CC#CC(=N)N.O=CF  18.9  57.8
CC(=C=C(N)N)C(=O)F >> C.N=C(N)C#CC(=O)F  20.1  80.3
C=C([SiH3])C=O.CNC1=P2(C)OC12 >> CN[C@@]12OC=C([SiH3])C[C@@H]1OP2C  -34.0  13.0
C=C([SiH3])C=O.CNC1=P2(C)OC12 >> C=C(C=O)[SiH2]OC/C(NC)=P/C  -45.4  50.9